Easiest reactions found, calculated (gas phase, electronic energies; reactants and products apart; closed-shell steps only)

{"reactant": "C/N=C\\Cl.S", "reactions_kj_mol": [{"product": "CNC(S)Cl", "reaction_energy": -57, "barrier": 126, "error": 2, "type": "addition"}, {"product": "C/N=C\\S.Cl", "reaction_energy": -10, "barrier": 146, "error": 1}]}

{"reactant": "C/N=C/c1ccc(C#N)cc1.O", "reactions_kj_mol": [{"product": "CN/C=C1/C=CC(C#N)=CC1O", "reaction_energy": 75, "barrier": 159, "error": 4, "type": "addition"}, {"product": "CNC(O)c1ccc(C#N)cc1", "reaction_energy": -27, "barrier": 193, "error": 4, "type": "addition"}, {"product": "C/N=C/c1ccc(C(=N)O)cc1", "reaction_energy": -39, "barrier": 232, "error": 4, "type": "addition"}, {"product": "C/N=C/[C@H]1C=CC(C#N)=C[C@@H]1O", "reaction_energy": 108, "barrier": 301, "error": 4, "type": "addition"}, {"product": "C/N=C/C1=CC=C(C#N)CC1O", "reaction_energy": 69, "barrier": 305, "error": 4, "type": "addition"}, {"product": "C/N=C/C1(O)C=CC(C#N)=CC1", "reaction_energy": 88, "barrier": 307, "error": 4, "type": "addition"}, {"product": "C/N=C/C1=CCC(O)(C#N)C=C1", "reaction_energy": 101, "barrier": 324, "error": 4, "type": "addition"}, {"product": "C=NC.N#Cc1ccc(O)cc1", "reaction_energy": 63, "barrier": 441, "error": 4}]}

{"reactant": "C=NCC(=O)O.CO", "reactions_kj_mol": [{"product": "C=NCC(O)(O)OC", "reaction_energy": -18, "barrier": 153, "error": 2, "type": "addition"}, {"product": "C=NCC(=O)OC.O", "reaction_energy": -13, "barrier": 178, "error": 2}, {"product": "COCNCC(=O)O", "reaction_energy": -71, "barrier": 188, "error": 2, "type": "addition"}]}

{"reactant": "C#CC1C=COC=C1", "reactions_kj_mol": [{"product": "C1=CC2(C=CO1)C=C2", "reaction_energy": 63, "barrier": 250, "error": 1}, {"product": "C#C.C#C/C=C/C=O", "reaction_energy": 174, "barrier": 290, "error": 2, "type": "retro-[4+2] cycloaddition"}, {"product": "[CH-]=C=C1C=C[OH+]C=C1", "reaction_energy": 265, "barrier": 291, "error": 1, "type": "hydrogen shift"}, {"product": "C#CC1=C[C@H]2O[C@H]2C1", "reaction_energy": 28, "barrier": 305, "error": 8}, {"product": "C#C.C1=CC=COC=1", "reaction_energy": 276, "barrier": 341, "error": 2, "type": "loss of acetylene"}]}